Isomers, calculated energies in kJ/mol (gas phase, no zero-point energy; best shapes found; ±3 kJ/mol)

isomer,energy
C=C(/C=C\CP(C)C)S(C)(=O)=O,0
CP(C)/C=C/[C@H]1C[C@@H]1S(C)(=O)=O,16
CP(C)C=C=CCC=S(C)(=O)O,242

isomer,energy
N#CC/C=C/C/C=C/F,0
N#CC/C=C\C/C=C/F,9
N#C/C=C/[C@H]1C[C@H]1CF,15